Calculated barriers for different R in [R]C1CO1 with cyanide (gas phase, no zero-point energy; relative to the pair in contact; lowest routes found; machine-learned potential, ±2 kJ/mol)

R = methoxycarbonyl: COC(=O)C1CO1.[C-]#N → COC(=O)C(C#N)C[O-]

barrier relative to R = H, reaction energy (kJ/mol)
R = formyl, -6, -89
R = H, 0, -97
R = methoxycarbonyl, 4, -84
R = cyano, 11, -84
R = methylsulfinyl, 37, -90
(R = H: 61 kJ/mol)